Easiest reactions found, calculated (gas phase, electronic energies; reactants and products apart; closed-shell steps only)

CC1(CN)NS1.CSCC#N
- CS[C@@H](C#N)S[C@@](C)(N)CN: activation energy 243 ± 9 kJ/mol   reaction energy -124 ± 3 kJ/mol
N#CC#CC1CN1
- N#CC#CCC=N: activation energy 223 ± 9 kJ/mol   reaction energy -69 ± 2 kJ/mol
- N#C/C=C1/[C@H]2N[C@@H]12: activation energy 365 ± 9 kJ/mol   reaction energy 70 ± 2 kJ/mol
- N#C/C=C1\C2CN12: activation energy 377 ± 2 kJ/mol   reaction energy 31 ± 2 kJ/mol
- N=C=C=C1C2CN12: activation energy 385 ± 2 kJ/mol   reaction energy 187 ± 2 kJ/mol
- C#CC#N.C1=NC1: activation energy 412 ± 2 kJ/mol   reaction energy 153 ± 2 kJ/mol
- N=C=C=C=C1CN1: activation energy 415 ± 2 kJ/mol   reaction energy 170 ± 2 kJ/mol  ([1,5] hydrogen shift)
C=C(N)N(C)/C=N/C
- C/N=C/NC.C=C=N: activation energy 170 ± 2 kJ/mol   reaction energy 118 ± 2 kJ/mol
- C/N=C/N(C)C(C)=N: activation energy 227 ± 2 kJ/mol   reaction energy -37 ± 2 kJ/mol  ([1,3] hydrogen shift)
- C=C([NH-])[NH+](C)/C=N/C: activation energy 257 ± 2 kJ/mol   reaction energy 189 ± 2 kJ/mol  ([1,3] hydrogen shift)
C[C@@H]1CCC[C@@H](CCS)C1
- C=C[C@@H]1CCC[C@@H](C)C1.S: activation energy 310 ± 3 kJ/mol   reaction energy 87 ± 3 kJ/mol  (loss of hydrogen sulfide)
- C=S.C[C@@H]1CCC[C@@H](C)C1: activation energy 376 ± 3 kJ/mol   reaction energy 110 ± 3 kJ/mol
- CC(C)CCC/C=C\CS: activation energy 507 ± 3 kJ/mol   reaction energy 90 ± 3 kJ/mol
CC[C@@H](Cl)[C@@]1(C)BC1
- CC/C=C(/C)CBCl: activation energy 17 ± 2 kJ/mol   reaction energy -199 ± 2 kJ/mol
- BCC(=C)C(Cl)CC: activation energy 59 ± 2 kJ/mol   reaction energy -39 ± 2 kJ/mol
C=C(C)SCBr.COC1=CSC1
- COC1=CS[C@@H]1C[C@H](C)SCBr: activation energy 149 ± 4 kJ/mol   reaction energy -101 ± 4 kJ/mol  (addition)
- COC1=CSC1C(C)(C)SCBr: activation energy 159 ± 4 kJ/mol   reaction energy -107 ± 4 kJ/mol  (addition)